Lowest calculated barriers found (gas phase, electronic energies; products apart; closed-shell steps only; from a machine-learned potential)

From C[BH-](C)[O+](C)CCF
→ CCF.COB(C)C: Ea = 61.4 ± 0.7 kcal/mol, energy change -42.0 ± 0.6 kcal/mol
→ C.CB(C)OCCF: Ea = 66.1 ± 0.6 kcal/mol, energy change -45.9 ± 0.6 kcal/mol  (loss of methane)

---

From C=C[C@@](C)(P)O[C@@H](C)O
→ C=CC(C)(O)P.CC=O: Ea = 44.2 ± 0.6 kcal/mol, energy change 10.8 ± 0.6 kcal/mol  (loss of acetaldehyde)
→ C=CC(C)=P.CC(O)O: Ea = 49.9 ± 0.6 kcal/mol, energy change 5.3 ± 0.6 kcal/mol
→ C[C@H]1O[C@H](C)[C@@](C)(P)O1: Ea = 56.2 ± 0.6 kcal/mol, energy change -15.3 ± 0.6 kcal/mol
→ C[C@@H](O)O[C@]1(C)P[C@@H]1C: Ea = 58.2 ± 2.1 kcal/mol, energy change -8.1 ± 0.6 kcal/mol
→ C=CC(=C)P.CC(O)O: Ea = 62.0 ± 0.6 kcal/mol, energy change 9.2 ± 0.6 kcal/mol
→ C[C@H]1OCC[C@@](C)(P)O1: Ea = 68.8 ± 0.6 kcal/mol, energy change -13.5 ± 0.6 kcal/mol

---

From CNCCCC(C)OC
→ C=CCCCNC.CO: Ea = 69.2 ± 0.6 kcal/mol, energy change 18.8 ± 0.6 kcal/mol  (loss of methanol)

---

From CCC(N)(CO)NC=O
→ CCC(=N)CO.N=CO: Ea = 39.9 ± 0.6 kcal/mol, energy change 26.7 ± 0.6 kcal/mol
→ CCC([NH3+])(CO)/N=C\[O-]: Ea = 44.0 ± 0.6 kcal/mol, energy change 32.8 ± 0.6 kcal/mol  ([1,3] hydrogen shift)
→ CC[C@@]1(N)CO[C@@H](O)N1: Ea = 47.2 ± 0.6 kcal/mol, energy change 8.5 ± 0.6 kcal/mol
→ CCC(N)(CO)/N=C/O: Ea = 51.4 ± 0.6 kcal/mol, energy change 12.2 ± 0.6 kcal/mol  ([1,3] hydrogen shift)
→ N[C@@]1(CO)CC[C@@H](O)N1: Ea = 87.1 ± 0.7 kcal/mol, energy change 7.1 ± 0.6 kcal/mol
→ CC.N/C(CO)=N/C=O: Ea = 89.7 ± 0.6 kcal/mol, energy change 16.9 ± 0.6 kcal/mol  (loss of ethane)

---

From CC/C(F)=C(/C)CBr
→ Br.C=C(C)/C(F)=C\C: Ea = 40.3 ± 0.6 kcal/mol, energy change 21.3 ± 0.6 kcal/mol  (loss of hydrogen bromide)
→ CC=C=C(C)CBr.F: Ea = 73.0 ± 0.6 kcal/mol, energy change 25.7 ± 0.6 kcal/mol  (loss of hydrogen fluoride)
→ Br.CC1=C(F)CCC1: Ea = 75.1 ± 0.6 kcal/mol, energy change 5.1 ± 0.6 kcal/mol  (loss of hydrogen bromide)
→ C.C=C(F)/C(C)=C\Br: Ea = 83.3 ± 2.1 kcal/mol, energy change 24.9 ± 0.6 kcal/mol  (loss of methane)

---

From C/N=N\CC1=NCC=C1O
→ C/N=N\CC1=C(O)CC=N1: Ea = 38.5 ± 0.7 kcal/mol, energy change 1.4 ± 0.7 kcal/mol  ([1,5] hydrogen shift)
→ C=N[N-]CC1=[NH+]CC=C1O: Ea = 39.0 ± 0.7 kcal/mol, energy change 29.9 ± 0.7 kcal/mol  ([1,6] hydrogen shift)
→ C/N=N\CC1=NCCC1=O: Ea = 74.0 ± 0.7 kcal/mol, energy change -3.6 ± 0.7 kcal/mol  ([1,3] hydrogen shift)

---

From C[C@@H]1N[C@@H]2CC=C1C2
→ C=C/C(=C\C)CC=N: Ea = 23.4 ± 0.6 kcal/mol, energy change -39.1 ± 0.6 kcal/mol
→ C=C1[C@H](C)N[C@H]2C[C@@H]12: Ea = 43.3 ± 2.1 kcal/mol, energy change -36.1 ± 0.6 kcal/mol  ([1,3] shift of a group)
→ C[C@@H]1N2[C@@H]3CC[C@]12C3: Ea = 69.6 ± 0.6 kcal/mol, energy change 10.1 ± 0.6 kcal/mol
→ C1[C@@H]2C[C@@H]3[C@H]1C[C@@H]3N2: Ea = 82.0 ± 0.6 kcal/mol, energy change -51.8 ± 0.6 kcal/mol

---

From CNOC1=NCC=C(C)N1C
→ C=N.CC1=CCNC(=O)N1C: Ea = 33.0 ± 0.8 kcal/mol, energy change -36.0 ± 0.8 kcal/mol
→ C=N.CC1=CCN=C(O)N1C: Ea = 55.4 ± 0.8 kcal/mol, energy change -20.1 ± 0.8 kcal/mol
→ C=C/C(C)=N/C.CNOC#N: Ea = 60.0 ± 0.8 kcal/mol, energy change 43.1 ± 0.8 kcal/mol  (retro-[4+2] cycloaddition)
→ C.CNOc1nccc(C)n1: Ea = 73.6 ± 0.8 kcal/mol, energy change -13.7 ± 0.8 kcal/mol  (loss of methane)
→ CNOC1=N[CH-]C=C(C)[NH+]1C: Ea = 75.8 ± 2.1 kcal/mol, energy change 51.5 ± 0.8 kcal/mol  (hydrogen shift)
→ C#CC.C=N/C(=N/C)ONC: Ea = 79.0 ± 0.8 kcal/mol, energy change 62.2 ± 0.8 kcal/mol  (retro-[4+2] cycloaddition)